Calculated reactions, lowest barriers found (electronic energies, gas phase; relative to separate molecules; products apart, ions in contact)

C=C(C)ON(CBr)C(=C)N

| product | barrier (kcal/mol) | reaction energy (kcal/mol) |
|---|---|---|
| CC(=O)CC/C(N)=N/CBr | 21.0 ± 0.7 | -63.8 ± 0.7 |
| CC(=O)CC/C(N)=N\CBr | 24.4 ± 0.7 | -62.5 ± 0.7 |

CN(C)/C=C/CCl.O=[O+][O-]

| product | barrier (kcal/mol) | reaction energy (kcal/mol) |
|---|---|---|
| CN(C)[C@H]1OOO[C@@H]1CCl | -1.4 ± 0.7 | -55.8 ± 0.8 |
| CN(/C=C/CCl)COOO | 12.6 ± 2.1 | -48.5 ± 0.7 |
| CN(C)C(/C=C/Cl)OOO | 16.3 ± 2.2 | -43.4 ± 0.7 |
| C[N+](C)=C/C=C\Cl.[O-]OO | 16.7 ± 2.1 | -0.9 ± 2.1 |
| C[N+](C)=C=CCCl.[O-]OO | 23.6 ± 2.2 | +20.9 ± 2.1 |

C/N=C(\N=C(\Cl)Br)OC

| product | barrier (kcal/mol) | reaction energy (kcal/mol) |
|---|---|---|
| C=N/C(=N\C(Cl)Br)OC | 34.6 ± 0.6 | +3.0 ± 0.6 |
| CN=C=NC(Cl)(Br)OC | 51.3 ± 0.6 | +7.0 ± 0.6 |
| CN(C)C(=O)/N=C(/Cl)Br | 55.9 ± 0.6 | -20.2 ± 0.6 |
| C=O.CN=C=NC(Cl)Br | 57.0 ± 0.7 | +22.4 ± 0.6 |
| COC1=NC(Cl)(Br)CN1 | 88.2 ± 0.6 | -20.6 ± 0.6 |

C[Si](C)(C)/C=C/CCl.FB(F)F

| product | barrier (kcal/mol) | reaction energy (kcal/mol) |
|---|---|---|
| C[Si](C)(C)F.FB(F)/C=C/CCl | 30.1 ± 0.9 | -7.7 ± 0.8 |
| C[Si](C)(C)[C@H](F)[C@H](CCl)B(F)F | 35.5 ± 0.9 | +24.3 ± 0.9 |
| C[Si](C)(/C=C/CCl)CB(F)F.F | 53.4 ± 0.8 | +26.6 ± 0.9 |